Calculated reactions, lowest barriers found (electronic energies, gas phase; relative to separate molecules; products apart, ions in contact; closed-shell steps only)

reactant: CC1ONCN1C
product: C=NOC(C)NC
barrier: 60.3 ± 0.5 kcal/mol
reaction energy: -0.9 ± 0.5 kcal/mol

reactant: CC1ONCN1C
product: CC(=O)N(C)CN
barrier: 61.9 ± 2.1 kcal/mol
reaction energy: -54.0 ± 0.5 kcal/mol

reactant: CC1ONCN1C
product: C=CN(C)CNO
barrier: 71.4 ± 0.5 kcal/mol
reaction energy: 9.7 ± 0.5 kcal/mol

---

reactant: CO/C=N/C(=O)C(C)S
product: CO/C=N/[C@@]1(O)S[C@@H]1C
barrier: 33.7 ± 0.6 kcal/mol
reaction energy: 15.0 ± 0.6 kcal/mol

reactant: CO/C=N/C(=O)C(C)S
product: CO[C@@H]1NC(=O)[C@@H](C)S1
barrier: 36.7 ± 0.6 kcal/mol
reaction energy: -13.9 ± 0.6 kcal/mol

reactant: CO/C=N/C(=O)C(C)S
product: CO/C=[NH+]/C([O-])=C(/C)S
barrier: 64.1 ± 0.6 kcal/mol
reaction energy: 29.1 ± 0.6 kcal/mol

---

reactant: CN(O)/C(=N\O)C(C)(C)N
product: CNC(=[N+]=O)C(C)(C)N.[OH-]
barrier: 36.3 ± 0.7 kcal/mol
reaction energy: 35.4 ± 0.7 kcal/mol

reactant: CN(O)/C(=N\O)C(C)(C)N
product: C/N=C(\N=O)C(C)(C)N.O
barrier: 44.0 ± 0.7 kcal/mol
reaction energy: -3.2 ± 2.1 kcal/mol

---

reactant: CBC.N#Cc1ccc(C=N)cc1
product: CB(C)N=Cc1ccc(C=N)cc1
barrier: 9.3 ± 0.9 kcal/mol
reaction energy: -38.6 ± 0.9 kcal/mol

reactant: CBC.N#Cc1ccc(C=N)cc1
product: CB(C)C1C=C(C=N)CC=C1C#N
barrier: 42.4 ± 0.9 kcal/mol
reaction energy: -4.2 ± 0.9 kcal/mol